[1,5] hydrogen shift: 8 computed examples (gas phase, electronic energies; closed-shell steps only; from a machine-learned potential, ±0.6 kcal/mol)

barrier, reaction energy in kcal/mol
C=C1OC2=C1CC=C2>>C=C1OC2=CC=CC12  34.1  -4.8
C=C1C[SiH2]C/C1=C/N>>CC1=C(C=N)C[SiH2]C1  26.7  -6.3
COC1=CCC(O)=C1Cl>>COC1=C(Cl)C(O)C=C1  38.9  10.7
CCC(=N\C)/C(Br)=C\N>>CC/C(NC)=C(\Br)C=N  7.0  -1.0
C#C/C(Cl)=N\C(C)CC>>C=C=C(Cl)/N=C(\C)CC  41.3  0.1
COC(C)([O-])CC(C)=O>>C=C([O-])CC(C)(O)OC  11.7  -2.5
C=C(C)CC(C)([O-])OC>>C=C([CH2-])CC(C)(O)OC  18.6  16.9
N#CC1=CCC1C=S>>N=C=C1C=CC1C=S  98.9  27.3